Easiest reactions found, calculated (gas phase, electronic energies; reactants and products apart; closed-shell steps only; ±0.6 kcal/mol)

CP(C)C.FC(F)(F)[SiH2]Cl

| product | barrier (kcal/mol) | reaction energy (kcal/mol) |
|---|---|---|
| CP(C)Cl.C[SiH2]C(F)(F)F | 80.6 | 7.2 |

---

CP(C)C.[SiH3]Cl

| product | barrier (kcal/mol) | reaction energy (kcal/mol) |
|---|---|---|
| CP(C)C[SiH3].Cl | 64.5 | 22.4 |
| CP(C)C[SiH2]Cl.[H][H] | 70.3 | 2.2 |
| C.CP(C)[SiH2]Cl | 81.6 | -11.7 |

---

COC[SiH2]Cl.CP(C)C

| product | barrier (kcal/mol) | reaction energy (kcal/mol) |
|---|---|---|
| COC[SiH2]CP(C)C.Cl | 62.0 | 23.4 |
| COC[SiH](Cl)CP(C)C.[H][H] | 71.2 | 2.2 |

---

C=CO.COC(=O)[SiH2]Cl

| product | barrier (kcal/mol) | reaction energy (kcal/mol) |
|---|---|---|
| C=CO[SiH2]Cl.CO.[C-]#[O+] | 19.3 | -13.5 |
| COC(O)(CC=O)[SiH2]Cl | 23.1 | -7.7 |
| C=COC(=O)[SiH2]Cl.CO | 39.6 | 6.2 |
| COC(=O)[SiH](Cl)CCO | 43.1 | -31.2 |
| COC(O)CC(=O)[SiH2]Cl | 49.6 | -10.6 |